Loss of hydrogen, calculated (gas phase, electronic energies; products apart; closed-shell steps only; machine-learned potential, ±0.6 kcal/mol)

barrier, reaction energy in kcal/mol
- CC(C)(C)C(S)C(N)N → CC(C)(C)C([S-])C(N)=[NH2+].[H][H]: 55.0, 32.2
- C/C(O)=C(\S)C(C)O → C=C(O)C(=S)C(C)O.[H][H]: 61.2, 31.3
- NCC#C[SiH3] → NC=C=C=[SiH2].[H][H]: 73.7, 55.4
- COC/C(N)=C/O → COCC(=N)C=O.[H][H]: 75.6, 25.2
- CCC(OC)N(C)[SiH2]Cl → CC[C@H]1OC[Si@@H](Cl)N1C.[H][H]: 79.9, 17.4
- CC(C)(C)CC(O)S → CC(C)(C)CC(O)=S.[H][H]: 83.0, 17.1
- COC/C(N)=C/O → CO/C=C(\N)C=O.[H][H]: 89.3, 18.9